Calculated reactions, lowest barriers found (gas phase, no zero-point energy; products apart; closed-shell steps only; machine-learned potential)

C=C1[C@H](Br)[C@@H](Br)[C@@H]1C

| product | barrier (eV) | reaction energy (eV) |
|---|---|---|
| Br.C=C1C=C(Br)C1C | 2.51 ± 0.09 | 1.01 ± 0.02 |
| Br.C=C1C(C)=CC1Br | 2.58 ± 0.03 | 0.89 ± 0.02 |
| Br.C=C1C(Br)=CC1C | 2.71 ± 0.03 | 1.03 ± 0.03 |
| C#C[C@H](Br)[C@@H](Br)CC | 4.79 ± 0.03 | 0.55 ± 0.02 |


ON1[C@H]2CCC[C@@H]1NS2

| product | barrier (eV) | reaction energy (eV) |
|---|---|---|
| [O-][N+]1=CCCCC1NS | 1.37 ± 0.03 | 0.52 ± 0.03 |
| [O-][NH+]1C2CCCC1SN2 | 2.34 ± 0.03 | 0.93 ± 0.03 |
| O[C@H]1NS[C@@H]2CCCN12 | 3.35 ± 0.03 | -1.18 ± 0.03 |
| C1CC2=NC(C1)SN2.O | 3.53 ± 0.03 | 0.81 ± 0.03 |


O=C1N=C2CCC1C2

| product | barrier (eV) | reaction energy (eV) |
|---|---|---|
| C=C1CCC2OC2=N1 | 1.55 ± 0.03 | 0.59 ± 0.02 |
| C=CCC(=C)N=C=O | 1.55 ± 0.02 | -1.41 ± 0.02 |
| O=C1NC2=CCC1C2 | 2.76 ± 0.02 | 0.70 ± 0.09 |
| OC1=N[C@]23CC[C@]12C3 | 3.12 ± 0.03 | 1.33 ± 0.02 |
| O=C1NC2=CC1CC2 | 3.50 ± 0.02 | 1.10 ± 0.09 |
| OC1=NC2=CCC1C2 | 4.46 ± 0.04 | 1.26 ± 0.02 |